Computed barriers for different R in [R]c1ccco1 with methyl vinyl ether ([4+2] cycloaddition) (gas phase, no zero-point energy; relative to separate molecules; lowest routes found; from a machine-learned potential, ±0.04 eV)

R = acetoxy: C=COC.CC(=O)Oc1ccco1 → CO[C@H]1C[C@@]2(OC(C)=O)C=C[C@@H]1O2

| R | barrier (eV) | reaction energy (eV) |
|---|---|---|
| dimethylamino | 1.17 | -0.39 |
| trimethylsilyl | 1.27 | -0.20 |
| acetoxy | 1.15 | -0.68 |
| chloromethyl | 1.16 | -0.49 |
| difluoromethyl | 1.13 | -0.55 |
| methylthio | 1.25 | -0.41 |
| methylsulfinyl | 1.20 | -0.56 |